Calculated relative energies of isomers, kcal/mol (electronic energies, gas phase; best shapes found; ±0.3 kcal/mol)

N=C=NCCl < C=NC(=N)Cl < C=N/C=N\Cl < N=C1CN1Cl
0.0, 4.1, 31.1, 52.1